Isomers, calculated energies in kcal/mol (electronic energies, gas phase; best shapes found; ±1 kcal/mol)

| isomer | energy |
|---|---|
| COc1ccc(CC(Cl)C(C)=O)cc1 | 0 |
| COc1ccc(CC(Cl)CC=O)cc1 | 4 |
| COc1ccc(C/C(Cl)=C\CO)cc1 | 17 |
| COc1ccc(C[C@@H](Cl)[C@H]2CO2)cc1 | 26 |
| [CH2-]/[O+]=C\C(Cl)Cc1ccc(OC)cc1 | 70 |

| isomer | energy |
|---|---|
| CC(Cl)C(N)=O | 0 |
| NC(=O)CCCl | 1 |
| CC(Cl)C(=N)O | 12 |
| C/C(Cl)=C(/N)O | 23 |